Lowest calculated barriers found (gas phase, no zero-point energy; products apart)

**C[C@H]1CCO[C@@](O)(N=O)O1**
1. CC1CCOC(=O)O1.N=O; barrier 40.6 ± 0.7 kcal/mol, ΔE +6.8 ± 0.7 kcal/mol
2. CC(CCO)OC(=O)N=O; barrier 44.8 ± 0.7 kcal/mol, ΔE +3.5 ± 2.1 kcal/mol
3. CC(O)CCOC(=O)N=O; barrier 46.4 ± 0.7 kcal/mol, ΔE +3.6 ± 2.1 kcal/mol
4. CC(CCOC(=O)O)N=O; barrier 56.3 ± 0.7 kcal/mol, ΔE -17.1 ± 0.7 kcal/mol
5. C=CC(C)OC(O)(O)N=O; barrier 79.2 ± 0.7 kcal/mol, ΔE +11.6 ± 0.7 kcal/mol
6. CC=O.OC1=NOCCO1; barrier 89.5 ± 2.1 kcal/mol, ΔE +6.6 ± 0.7 kcal/mol  (loss of acetaldehyde)

---

**C=CCCCC(=O)Cl**
1. O=C1CCCC(Cl)C1; barrier 38.4 ± 0.6 kcal/mol, ΔE -16.7 ± 0.6 kcal/mol
2. C=CCCC=C=O.Cl; barrier 44.5 ± 0.6 kcal/mol, ΔE +29.3 ± 0.6 kcal/mol  (loss of hydrogen chloride)
3. C=CC.C=CC(=O)Cl; barrier 48.5 ± 0.6 kcal/mol, ΔE +23.9 ± 0.6 kcal/mol  (loss of propene)
4. ClC1=CCCCCO1; barrier 55.0 ± 0.6 kcal/mol, ΔE +9.7 ± 0.6 kcal/mol
5. C=CCC/C=C(/O)Cl; barrier 77.1 ± 0.6 kcal/mol, ΔE +20.0 ± 0.6 kcal/mol  ([1,3] hydrogen shift)
6. C=CCCC(Cl)C=O; barrier 85.2 ± 0.6 kcal/mol, ΔE +12.0 ± 0.6 kcal/mol

---

**C=CC(=S)C(C)CO**
1. C=C/C(S)=C/C.C=O; barrier 36.3 ± 0.6 kcal/mol, ΔE +20.7 ± 0.6 kcal/mol  (loss of formaldehyde)
2. C=C[C@]1(S)OC[C@H]1C; barrier 44.9 ± 0.6 kcal/mol, ΔE +11.6 ± 0.6 kcal/mol
3. CC1COCCC1=S; barrier 52.3 ± 0.6 kcal/mol, ΔE -12.1 ± 0.6 kcal/mol
4. C[C@H]1CO[C@H](C)C1=S; barrier 56.7 ± 0.6 kcal/mol, ΔE -12.6 ± 0.6 kcal/mol
5. C[C@H]1CO[C@@H](C)C1=S; barrier 59.0 ± 0.6 kcal/mol, ΔE -12.0 ± 0.6 kcal/mol
6. C=C=C(S)C(C)CO; barrier 62.1 ± 0.6 kcal/mol, ΔE +16.8 ± 0.6 kcal/mol  ([1,3] hydrogen shift)
7. CC1COCC=C1S; barrier 63.2 ± 0.6 kcal/mol, ΔE -8.2 ± 0.6 kcal/mol
8. C=C[C@H]1SOC[C@H]1C; barrier 75.5 ± 0.6 kcal/mol, ΔE +6.4 ± 0.6 kcal/mol